Calculated barriers for different R in [R]CN=C=S with hydroxylamine (addition) (electronic energies, gas phase; relative to separate molecules; closed-shell steps only; lowest routes found; from a machine-learned potential, ±3 kJ/mol)

R = trifluoromethoxy: FC(F)(F)OCN=C=S.NO → NOC(=S)NCOC(F)(F)F

| R | barrier (kJ/mol) | reaction energy (kJ/mol) |
|---|---|---|
| trifluoromethoxy | 139 | -88 |
| carboxy | 140 | -89 |
| 4-chlorophenyl | 143 | -77 |
| 4-(trifluoromethyl)phenyl | 144 | -77 |
| methoxymethyl | 169 | -80 |